Isomers by computed energy, kJ/mol (electronic energies, gas phase; best shapes found; from a machine-learned potential, ±3 kJ/mol)

CC(C=O)C(C)(C)SC=O < C[C@@H](C=O)[C@@](C)(S)CC=O < C[C@@H](C=O)[C@]1(C)C[C@H](O)S1
0, 26, 33

C=NOC(CC)(CC)C(C)=N < C=NOC(CC)(CC)C(=C)N < CCC(CC)=C(C)NCN=O
0, 16, 74

CC(=S)/C(C=O)=C\N < CC(=S)C1CNC1=O < CC(=S)C(=C=O)CN < NCC1=C(S)CC1=O < C=C(S)C(=C=O)CN < NC/C(C=O)=C1/CS1
0, 18, 52, 74, 100, 109

C#C/C(C)=C(\C=O)NC < C#CC(C)/C(C=O)=N/C < C=N[C@@]1(C=O)C(=C)[C@H]1C < C=N[C@@]1(C=O)C(=C)[C@@H]1C
0, 40, 43, 51